Loss of methane, calculated (gas phase, no zero-point energy; closed-shell steps only; machine-learned potential)

(barrier; kJ/mol)
CN[Si]1(C)CCCCN1 | C.CN[Si]1=NCCCC1 | 338 ± 3
C=C(OC)C(C)(O)NC | C.C=C(OC)C(=O)NC | 345 ± 3
CC1(C)C=CCC1(N)F | C.CC1=CC=CC1(N)F | 342 ± 3
CCC(N)([SiH3])OC | C.C/C=C(\N)O[SiH3] | 231 ± 2
CC/C(COC)=C(/O)C(C)P | C.CC/C(C=O)=C(/O)C(C)P | 377 ± 9
CC(O)CC1COC1 | C.O=CCC1COC1 | 377 ± 1
CC/C=C(\N)COC | C.C=CC(=N)COC | 293 ± 2
CC(C)(O)C(C)(O)CS | C.CC(=O)C(C)(O)CS | 371 ± 3
CC(O)C[SiH2]NO | C.O=CC[SiH2]NO | 374 ± 2
C/C(O)=C(\Cl)C(C)(C)C1=NC1 | C.CC(=O)/C(Cl)=C(\C)C1=NC1 | 273 ± 3